Computed reactions, easiest found (gas phase, no zero-point energy; from a machine-learned potential)

From FC1=N[C@H]2C[C@@H]1S2

| product | barrier (kcal/mol) | reaction energy (kcal/mol) |
|---|---|---|
| F[C@@]12N=CC[C@@H]1S2 | 22.9 ± 0.6 | -16.7 ± 0.5 |
| FC1=CCC2SN12 | 29.0 ± 2.1 | +1.3 ± 0.5 |